Easiest reactions found, calculated (gas phase, no zero-point energy; products apart; ±0.7 kcal/mol)

Start: O=N[C@]12C[C@H]1CC2=O
* O=C1C=CC/C1=N/O, Ea = 43.9 kcal/mol; energy change -46.8 kcal/mol

* * *

Start: C=CO[C@]1(Cl)C[C@]1(S)OC
* C=COC1(Cl)CC1=S.CO, Ea = 42.7 kcal/mol; energy change 25.2 kcal/mol
* CO/C(S)=C(/Cl)CCC=O, Ea = 53.3 kcal/mol; energy change -27.7 kcal/mol
* CC=O.COC1(S)C=C1Cl, Ea = 59.6 kcal/mol; energy change 25.7 kcal/mol
* C=COC(C)(Cl)C(=S)OC, Ea = 61.7 kcal/mol; energy change -27.6 kcal/mol
* C=COC(Cl)CC(=S)OC, Ea = 62.6 kcal/mol; energy change -31.8 kcal/mol
* C=CCl.COC1(S)CC1=O, Ea = 79.9 kcal/mol; energy change 19.5 kcal/mol
* C=CO.COC1(S)C=C1Cl, Ea = 82.7 kcal/mol; energy change 35.0 kcal/mol